Computed reactions and their energies (gas phase, electronic energies; products apart; ±3 kJ/mol)

Reactions of C[Si](C)(C)CC(=O)N=[N+]=[N-]

| product | reaction energy (kJ/mol) | kind |
|---|---|---|
| C[Si](C)(C)Cc1nnno1 | 54 | ring closure (ring of 5) |
| C[Si](C)(C)CN=C=O.N#N | -193 | loss of nitrogen |
| C=C=O.C[Si](C)(C)N=[N+]=[N-] | 68 | loss of ketene |
| C[Si](C)(C)C1NN=NC1=O | 15 |  |